Computed barriers and reaction energies (gas phase, electronic energies; products apart; ±0.5 kcal/mol)

reactant: C/C(=[N:1]/S)[S:2][CH2:3][SH:4]
product: CC([NH:1]S)=[S:2].[CH2:3]=[S:4]
bonds: broken S2-C3, S4-H5; formed N1-H5
barrier: 38 kcal/mol
reaction energy: 20 kcal/mol

reactant: C/C(=N/S)[S:1][CH2:2][SH:3]
product: C/C(=N/S)[SH:1].[CH2:2]=[S:3]
bonds: broken S1-C2, S3-H4; formed S1-H4
barrier: 49 kcal/mol
reaction energy: 24 kcal/mol

reactant: SCS/C([CH3:1])=[N:2]\S
product: SCSC(=[CH2:1])[NH:2]S
bonds: broken C1-H3; formed N2-H3
barrier: 65 kcal/mol
reaction energy: 11 kcal/mol